Calculated relative energies of isomers, kJ/mol (gas phase, electronic energies; best shapes found; from a machine-learned potential, ±3 kJ/mol)

CC1=C(C(=O)O)NCCO1 < CC1=C(C(=O)O)[NH2+]C[CH-]O1 < CC12OCCN=C1C2(O)O
0, 254, 282